Isomers, calculated energies in kcal/mol (gas phase, electronic energies; best shapes found; from a machine-learned potential)

CC(=O)CO[Si](C)(C)COC(C)=O  0.0
CC(=O)COC(=O)OC[Si](C)(C)C  22.1 ± 0.9
C=C(O)COC(=O)OC[Si](C)(C)C  33.6 ± 0.9
C=C1COC(O)(OC[Si](C)(C)C)O1  43.8 ± 0.9

---

CCCC(F)(Cl)C(=O)F  0.0
C[C@H]1CC(F)(F)[C@H](Cl)O1  2.7 ± 0.6
C[C@H]1C[C@](F)(Cl)[C@@H](F)O1  4.3 ± 0.6
C[C@@H]1O[C@H](F)[C@@H](F)[C@H]1Cl  6.8 ± 0.6
C[C@H](F)C[C@](F)(Cl)C=O  13.7 ± 0.6
C=CC[C@](F)(Cl)[C@H](O)F  16.0 ± 0.6

---

CC1(CP)CC(=S)SN1  0.0
C=C1CPC(S)(SN)C1  3.8 ± 0.6
NSC1C/C(=C/P)CS1  7.9 ± 0.6
NSC1C/C(=C\P)CS1  9.7 ± 0.6
C=C(CP)CC(=S)SN  13.2 ± 0.6

---

CCN=C(C)C  0.0
C=C(C)NCC  2.5 ± 0.4
C[CH-][NH+]=C(C)C  35.1 ± 0.4
C=C([CH2-])[NH2+]CC  62.7 ± 0.4
[CH-]=C(C)[NH2+]CC  71.0 ± 0.4

---

CC1=NOC(N=N)C1  0.0
CC1(N=O)CC=NN1  6.0 ± 0.6
CC(/C=C\N=N)=[NH+]\[O-]  16.3 ± 0.6
C/C(=C/C=N/N)N=O  17.1 ± 0.6
CC1=NOC1CN=N  25.2 ± 0.6
C/C(=C/CN=N)N=O  28.9 ± 0.6
C=C(N=O)C1CN1N  46.2 ± 0.6
C/C(CC=[N+]=N)=N/[O-]  51.8 ± 2.1

---

N=C1C=C[C@@H]2C[C@H]1C2  0.0
C#C/C(N)=C\CC=C  32.3 ± 0.6
N=C=C=CC1CCC1  41.1 ± 0.6
C#C[C@H](N)[C@H]1C=CC1  45.7 ± 0.6
NC1=C=C[C@@H]2C[C@H]1C2  53.8 ± 0.6